Calculated barriers (gas phase, no zero-point energy; ±0.8 kcal/mol)

# C=NCO/C(=C/N=O)C1CS1

| product | barrier (kcal/mol) |
|---|---|
| C=NC[C@@H](N=O)C(=O)[C@H]1CS1 | 31.4 |
| C=NCOC1=CSCON=C1 | 59.5 |
| CN1CO/C(=C2/CS2)C1N=O | 65.8 |